Calculated reactions, lowest barriers found (gas phase, no zero-point energy; products apart; machine-learned potential, ±0.7 kcal/mol)

reaction, reaction energy, barrier (kcal/mol)
CC(=O)OC(C)CC(F)F>>C/C=C/C(F)F.CC(=O)O,+16.5,49.6
CC(=O)OC(C)CC(F)F>>C=CCC(F)F.CC(=O)O,+17.2,51.7
CC(=O)OC(C)CC(F)F>>C=C(O)OC(C)CC(F)F,+28.2,75.1
CC(=O)OC(C)CC(F)F>>C=C=O.CC(O)CC(F)F,+39.2,77.0
CC(=O)OC(C)CC(F)F>>C[C@@H]1CC(F)(F)[C@@](C)(O)O1,+5.5,90.1